Easiest reactions found, calculated (electronic energies, gas phase; reactants and products apart; closed-shell steps only; machine-learned potential)

CC1=NPCOC1C
→ C=P/N=C(/C)C(C)O: activation energy 243 ± 2 kJ/mol, ΔE = 31 ± 2 kJ/mol
→ C[C@H]1N=PCO[C@@H]1C: activation energy 247 ± 2 kJ/mol, ΔE = 17 ± 2 kJ/mol
→ C=C1NPCOC1C: activation energy 265 ± 2 kJ/mol, ΔE = 9 ± 2 kJ/mol
→ C.CC1=COCP=N1: activation energy 303 ± 2 kJ/mol, ΔE = 75 ± 2 kJ/mol
→ C/C=C(/C)NPC=O: activation energy 324 ± 2 kJ/mol, ΔE = 14 ± 3 kJ/mol

* * *

CO[C@H](CC=S)[C@@H]1CO1
→ COC(CC=O)CC=S: activation energy 256 ± 9 kJ/mol, ΔE = -93 ± 3 kJ/mol
→ CO/C(=C\CO)CC=S: activation energy 284 ± 3 kJ/mol, ΔE = -45 ± 3 kJ/mol

* * *

CCC#CN1NO1
→ CCC#C/N=[NH+]\[O-]: activation energy 64 ± 9 kJ/mol, ΔE = -219 ± 2 kJ/mol
→ CCC#C/N=[NH+]/[O-]: activation energy 86 ± 9 kJ/mol, ΔE = -203 ± 2 kJ/mol
→ CC=C=C=NNO: activation energy 212 ± 9 kJ/mol, ΔE = -177 ± 2 kJ/mol

* * *

C=C(C)C(S)C(F)=C=CSC
→ CSC(C#CF)C/C(C)=C\S: activation energy 198 ± 3 kJ/mol, ΔE = 74 ± 3 kJ/mol
→ C#C[C@H](F)[C@H](S)C(=C)C.C=S: activation energy 214 ± 3 kJ/mol, ΔE = 134 ± 3 kJ/mol
→ C=C(C)[C@H]1SC=C(SC)[C@H]1F: activation energy 286 ± 3 kJ/mol, ΔE = -138 ± 3 kJ/mol

* * *

CSC1=C(C(N)=O)CC1
→ C=C(SC)C(=C)C(N)=O: activation energy 143 ± 3 kJ/mol, ΔE = -15 ± 3 kJ/mol
→ CSC1=C(C(=N)O)CC1: activation energy 191 ± 3 kJ/mol, ΔE = 47 ± 3 kJ/mol
→ CSC1=CCC1.N=C=O: activation energy 301 ± 3 kJ/mol, ΔE = 84 ± 3 kJ/mol
→ CSC1=CCC1=C=O.N: activation energy 371 ± 3 kJ/mol, ΔE = 185 ± 3 kJ/mol

* * *

O=C[C@H]1C[C@H](C=O)C1=O
→ O=C=C(C=O)C/C=C\O: activation energy 160 ± 2 kJ/mol, ΔE = -9 ± 2 kJ/mol
→ O=CC1CC1(C=O)C=O: activation energy 318 ± 2 kJ/mol, ΔE = 15 ± 2 kJ/mol

* * *

CC(CCCN)(NO)NO
→ CC(CCCN)(NO)[NH2+][O-]: activation energy 216 ± 3 kJ/mol, ΔE = 81 ± 3 kJ/mol
→ C/C(CCCN)=N/O.NO: activation energy 230 ± 3 kJ/mol, ΔE = 33 ± 3 kJ/mol
→ CN/C(CCCN)=[NH+]/[O-].O: activation energy 302 ± 3 kJ/mol, ΔE = -70 ± 3 kJ/mol
→ C=CCC(C)(NO)NO.N: activation energy 320 ± 3 kJ/mol, ΔE = 65 ± 3 kJ/mol

* * *

C=NSCN=S.O[C@H](P)[C@H]1CN1
→ P[C@@H](OCNSCN=S)[C@H]1CN1: activation energy 187 ± 9 kJ/mol, ΔE = -71 ± 9 kJ/mol